[1,3] hydrogen shift, calculated barrier and reaction energy (electronic energies, gas phase; closed-shell steps only; ±2 kJ/mol)

barrier, reaction energy in kJ/mol
NC(=O)/C=C\B(O)O>>N=C(O)/C=C\B(O)O  229  89
CS(=O)c1ccnc(O)c1>>[CH2-][S+](O)c1ccnc(O)c1  236  130
CN(C)/C=C/B(O)O>>C=[N+](C)CC=[B-](O)O  375  236
C=CSNC(=C)O>>C=CS/N=C(/C)O  223  -60
O=C(O)CN[SiH3]>>OC(O)=CN[SiH3]  306  96
CSCOS(C)(=O)=O>>C=S(=O)(O)OCSC  293  205